Calculated barriers (electronic energies, gas phase; relative to separate molecules; closed-shell steps only; from a machine-learned potential)

CC[O:2][Cl:3].Cl[CH:1]1CCC1>>CC[O:2][C:1]1(Cl)CCC1.[ClH:3]
broken C1–H4, O2–Cl3; formed C1–O2, H4–Cl3
barrier 211 ± 9 kJ/mol


O[C@H]1CC(=[S:1])[O:2][C@H:3]1[OH:4]>>OC(CC([SH:1])=[O:2])[CH:3]=[O:4]
broken O2–C3, O4–H5; formed S1–H5
barrier 195 ± 2 kJ/mol

O[C@H]1CC(=S)[O:1][C@H:2]1[OH:3]>>OC(CC(=S)[OH:1])[CH:2]=[O:3]
broken O1–C2, O3–H4; formed O1–H4
barrier 200 ± 3 kJ/mol

O[C@@H]1OC(=[S:4])[CH2:3][C@@H:2]1[OH:1]>>OC(OC(=[CH2:3])[SH:4])[CH:2]=[O:1]
broken O1–H5, C2–C3; formed S4–H5
barrier 252 ± 2 kJ/mol

O[C@@H]1OC(=[S:2])[CH2:1][C@@H]1O>>O[C@@H]1OC([SH:2])=[CH:1][C@@H]1O
broken C1–H3; formed S2–H3
barrier 277 ± 2 kJ/mol

O[C@@H]1OC(=S)[CH2:3][C@@H:2]1[OH:1]>>OC1OC(=S)[CH:3]=[CH:2]1.[OH2:1]
broken O1–C2, C3–H4; formed O1–H4
barrier 277 ± 3 kJ/mol

O[C@H]1C[C:1](=S)[O:2][C@H:3]1O>>OC(C[CH:1]=S)[C:3](O)=[O:2]
broken C1–O2, C3–H4; formed C1–H4
barrier 316 ± 2 kJ/mol


CCC#CC[CH:1]1N[CH2:2]1>>CCC#CC/[CH:1]=[NH+]\[CH2-:2]
broken C1–C2
barrier 217 ± 3 kJ/mol

CC[C:1]#C[CH2:2][CH:3]1C[NH:4]1>>C1[CH:3]=[N:4]1.CC[CH:1]=C=[CH2:2]
broken C2–C3, N4–H5; formed C1–H5
barrier 243 ± 2 kJ/mol

CCC#CC[CH:1]1[CH2:2][NH:3]1>>CCC#CC/[CH:1]=[N:3]/[CH3:2]
broken C1–C2, N3–H4; formed C2–H4
barrier 285 ± 2 kJ/mol

CC[C:1]#C[CH2:2][CH:3]1N[CH2:4]1>>CC[CH:1]=C=[CH2:2].N1[CH:3]=[CH:4]1
broken C2–C3, C4–H5; formed C1–H5
barrier 354 ± 2 kJ/mol

CC[C:1]#[C:2]CC1C[NH:3]1>>CC/[CH:1]=[C:2]1\CC2C[N:3]21
broken N3–H4; formed C1–H4, C2–N3
barrier 378 ± 3 kJ/mol


C[C:1]1=[C:2]2O[Si:3]12C>>C[C:1]#[C:2]/[O+]=[Si-:3]\C
broken C1–Si3, C2–Si3
barrier 4 ± 2 kJ/mol

CC1=[C:1]2[O:2][Si:3]12C>>C/C([C:1]#[O+:2])=[Si-:3]/C
broken C1–Si3, O2–Si3
barrier 14 ± 2 kJ/mol

C[C:1]1=[C:2]2[O:3][Si:4]12C>>C[C:1]#[C:2][Si:4](C)=[O:3]
broken C1–Si4, C2–O3
barrier 71 ± 2 kJ/mol


CN(C)/[C:2](CCC([CH3:3])=[O:4])=[CH:1]\C>>CN(C)[C:2]1([CH2:1]C)CCC(=[CH2:3])[O:4]1
broken C3–H5; formed C1–H5, C2–O4
barrier 178 ± 3 kJ/mol

C/C=C(/C[CH2:1]C(C)=[O:2])N(C)C>>C/C=C(/C/[CH:1]=C(\C)[OH:2])N(C)C
broken C1–H3; formed O2–H3
barrier 280 ± 3 kJ/mol

C/C=C(/[CH2:1]CC(C)=O)[N:2](C)C>>C/C=C(/[CH-:1]CC(C)=O)[NH+:2](C)C
broken C1–H3; formed N2–H3
barrier 287 ± 3 kJ/mol

C/C=C(/C[CH2:1][C:2](=O)[CH3:3])N(C)C>>C/C=C(/C[CH:1]=[C:2]=O)N(C)C.[CH4:3]
broken C1–H4, C2–C3; formed C3–H4
barrier 380 ± 3 kJ/mol


CC(/C(C)=C(/N=O)[NH:1]C)=[O:2]>>CC(=C(\C)[OH:2])/C(N=O)=[N:1]/C
broken N1–H3; formed O2–H3
barrier 40 ± 9 kJ/mol

CC(/C(C)=C(/N=O)[NH:2][CH3:1])=[O:3]>>C/C(C(N=O)=[NH:2])=C(\C)[O:3][CH3:1]
broken C1–N2; formed C1–O3
barrier 330 ± 9 kJ/mol


C[C@:1]12CC[C@H:2]1[C:3](=O)[S:4]2>>C[C:1]1=[CH:2]CC1.O=[C:3]=[S:4]
broken C1–S4, C2–C3
barrier 198 ± 2 kJ/mol

C[C@:1]12[CH2:2]C[C@H:3]1[C:4](=O)[S:5]2>>C[C:1]([CH:3]1C[CH2:2]1)=[S:5].[O+]#[C-:4]
broken C1–C2, C3–C4, C4–S5; formed C2–C3
barrier 290 ± 3 kJ/mol


CB(O)[O:1][S:2][CH2:3]CN>>CB(O)[OH:1].NC[CH:3]=[S:2]
broken O1–S2, C3–H4; formed O1–H4
barrier 247 ± 2 kJ/mol

N[CH2:3]CSO[B:2](O)[CH3:1]>>N[CH:3]1CSO[B:2]1O.[CH4:1]
broken C1–B2, C3–H4; formed C1–H4, B2–C3
barrier 287 ± 2 kJ/mol

NCCSO[B:2]([CH3:1])[OH:3]>>NCCSO[B:2]=[O:3].[CH4:1]
broken C1–B2, O3–H4; formed C1–H4
barrier 290 ± 2 kJ/mol

CB(O)OS[CH2:1][CH2:2][NH2:3]>>CB(O)OS[CH3:1].[CH2:2]=[NH:3]
broken C1–C2, N3–H4; formed C1–H4
barrier 438 ± 2 kJ/mol